Lowest calculated barriers found (gas phase, electronic energies; products apart; ±0.8 kcal/mol)

Start: CC(=O)CN(C(=O)O)S(C)(=O)=O
* CC(=O)CN=S(C)(=O)O.O=C=O, Ea = 26.1 kcal/mol, reaction energy 23.6 kcal/mol
* CC1(O)CN(S(C)(=O)=O)C(=O)O1, Ea = 42.3 kcal/mol, reaction energy -0.6 kcal/mol
* CC(=O)CNS(C)(=O)=O.O=C=O, Ea = 48.5 kcal/mol, reaction energy -2.4 kcal/mol
* C/C(O)=C/N(C(=O)O)S(C)(=O)=O, Ea = 56.6 kcal/mol, reaction energy 13.0 kcal/mol
* C=S(=O)(O)N(CC(C)=O)C(=O)O, Ea = 70.4 kcal/mol, reaction energy 46.1 kcal/mol
* C=C(O)CN(C(=O)O)S(C)(=O)=O, Ea = 71.8 kcal/mol, reaction energy 14.3 kcal/mol